Calculated reactions, lowest barriers found (electronic energies, gas phase; relative to separate molecules; from a machine-learned potential)

From CCO.O/C=C/Br
- CCOC(O)CBr: energy change -27 ± 1 kcal/mol; barrier 47 ± 1 kcal/mol  (addition)
- CCOC(Br)CO: energy change -23 ± 1 kcal/mol; barrier 63 ± 1 kcal/mol  (addition)

* * *

From O/C=C\c1cccs1
- O=C/C=C1\CC=CS1: energy change 9 ± 1 kcal/mol; barrier 31 ± 1 kcal/mol  ([1,5] hydrogen shift)
- O=C[C@H]1[C@@H]2C=CS[C@H]12: energy change 19 ± 1 kcal/mol; barrier 57 ± 2 kcal/mol
- O=CCc1cccs1: energy change -3 ± 1 kcal/mol; barrier 68 ± 1 kcal/mol